Computed reactions, easiest found (electronic energies, gas phase; reactants and products apart; closed-shell steps only; machine-learned potential)

From NCC1NS1

| product | barrier (kJ/mol) | reaction energy (kJ/mol) | kind |
|---|---|---|---|
| NC/C=[NH+]\[S-] | 132 ± 2 | -4 ± 1 | ring opening |
| N=S=CCN | 192 ± 1 | 62 ± 2 | ring opening |
| N=C(S)CN | 197 ± 9 | -83 ± 1 |  |
| NC1CSN1 | 245 ± 1 | -7 ± 2 |  |
| NC/C=N/S | 251 ± 2 | -20 ± 2 |  |

From F[C@@H]1C[C@H](Cl)CO1

| product | barrier (kJ/mol) | reaction energy (kJ/mol) | kind |
|---|---|---|---|
| ClC1C=COC1.F | 230 ± 2 | 71 ± 2 | loss of hydrogen fluoride |
| Cl.FC1C=CCO1 | 260 ± 2 | 74 ± 2 | loss of hydrogen chloride |
| Cl.FC1CC=CO1 | 262 ± 2 | 64 ± 2 | loss of hydrogen chloride |
| F[C@@H]1C[C@H](CCl)O1 | 295 ± 2 | 64 ± 2 |  |
| O=CCC(Cl)CF | 334 ± 2 | 28 ± 2 |  |
| OCC(Cl)/C=C\F | 359 ± 2 | 71 ± 2 |  |
| C=C(Cl)CC(O)F | 375 ± 2 | 28 ± 2 |  |

From CC1SCN1OCC#N

| product | barrier (kJ/mol) | reaction energy (kJ/mol) | kind |
|---|---|---|---|
| CC(OCC#N)N1CS1 | 183 ± 3 | -80 ± 3 |  |
| C/C=[N+](\C[S-])OCC#N | 190 ± 3 | 108 ± 3 | ring opening |
| CC1SN1COCC#N | 192 ± 3 | -87 ± 3 |  |

From CCNC(/N=N/C)=C(C)C

| product | barrier (kJ/mol) | reaction energy (kJ/mol) | kind |
|---|---|---|---|
| C=C(C)/C(=N\NC)NCC | 133 ± 3 | 1 ± 3 | [1,5] hydrogen shift |
| C/N=N/C(N)=C(C)C.C=C | 305 ± 3 | 78 ± 3 | loss of ethylene |

From C[C@@]1(N)N[C@@]1(O)[SiH3]

| product | barrier (kJ/mol) | reaction energy (kJ/mol) | kind |
|---|---|---|---|
| CC(N)(N)C(=O)[SiH3] | 162 ± 2 | -74 ± 2 |  |
| CC(=N)C(N)(O)[SiH3] | 171 ± 2 | -61 ± 2 |  |
| CC1=NC1(O)[SiH3].N | 222 ± 2 | 86 ± 2 | loss of ammonia |

From NOC(P)Br.O=C1OCO1

| product | barrier (kJ/mol) | reaction energy (kJ/mol) | kind |
|---|---|---|---|
| OC1(NOC(P)Br)OCO1 | 180 ± 3 | 14 ± 3 | addition |
| NOC(Br)POC1OCO1 | 302 ± 3 | 1 ± 3 | addition |

From CC(=O)[C@@H]1NOP[C@@H]1C

| product | barrier (kJ/mol) | reaction energy (kJ/mol) | kind |
|---|---|---|---|
| C/C=[PH+]\[O-].CC(=O)C=N | 110 ± 9 | -4 ± 3 | retro-[3+2] cycloaddition |
| C/C(O)=C1\NOPC1C | 270 ± 3 | 39 ± 3 | [1,3] hydrogen shift |

From C=CC(C=C)CBr

| product | barrier (kJ/mol) | reaction energy (kJ/mol) | kind |
|---|---|---|---|
| Br.C=CC(=C)C=C | 230 ± 2 | 61 ± 2 | loss of hydrogen bromide |
| BrC[C@H]1[C@H]2CC[C@@H]12 | 260 ± 9 | 41 ± 2 |  |
| BrC[C@@H]1[C@H]2CC[C@@H]12 | 271 ± 9 | 39 ± 2 |  |
| C#C.C/C=C/CBr | 293 ± 2 | 148 ± 2 | loss of acetylene |
| C=C/C(=C/C)CBr | 328 ± 2 | -29 ± 2 | [1,3] hydrogen shift |
| BrCC1C=CCC1 | 432 ± 2 | -84 ± 2 |  |
| C#C.C/C=C\CBr | 456 ± 3 | 153 ± 2 | loss of acetylene |

From C=C(/C=C1\C=CC=[S+]1)CO

| product | barrier (kJ/mol) | reaction energy (kJ/mol) | kind |
|---|---|---|---|
| CC1(/C=C2\C=CC=[S+]2)CO1 | 353 ± 3 | 59 ± 3 |  |
| OCC1=CC2=[S+][C@@H]3[C@H](C1)[C@H]23 | 450 ± 3 | 221 ± 3 |  |

From NC(=S)C(=O)O.OC(=S)C1CN1

| product | barrier (kJ/mol) | reaction energy (kJ/mol) | kind |
|---|---|---|---|
| N[C@@](S)(SC(=O)[C@@H]1CN1)C(=O)O | 57 ± 4 | -36 ± 4 | addition |
| N[C@@H](SSC(=O)[C@H]1CN1)C(=O)O | 131 ± 4 | -55 ± 4 | addition |

From CC1C/C(=C(/F)Br)CCS1

| product | barrier (kJ/mol) | reaction energy (kJ/mol) | kind |
|---|---|---|---|
| C=CSCCC(=C)C(F)Br | 264 ± 3 | 93 ± 3 |  |
| C/C=C/C(CCS)=C(/F)Br | 317 ± 3 | 76 ± 3 |  |
| C=C/C(CC(C)S)=C(\F)Br | 336 ± 9 | 79 ± 3 |  |
| F/C(Br)=C1/CCCSCC1 | 412 ± 3 | 18 ± 3 |  |

From NCC(C#CSCO)CCl

| product | barrier (kJ/mol) | reaction energy (kJ/mol) | kind |
|---|---|---|---|
| C=O.NCC(C=C=S)CCl | 149 ± 3 | 47 ± 3 | loss of formaldehyde |
| NCC(CCl)C(=C=S)CO | 204 ± 3 | -43 ± 3 | [1,3] shift of a group |
| C=O.NCC(C#CS)CCl | 238 ± 3 | 98 ± 3 | loss of formaldehyde |
| C=C(C#CSCO)CCl.N | 256 ± 3 | 72 ± 3 | loss of ammonia |
| OCS/C=C1/NCC1CCl | 321 ± 3 | -25 ± 3 |  |